Computed barriers for different R in [R]CC#N with silane (addition) (electronic energies, gas phase; relative to separate molecules; lowest routes found; ±2 kJ/mol)

R = hydroxymethyl: N#CCCO.[SiH4] → OCC/C=N/[SiH3]

R,barrier relative to R = H / kJ/mol,reaction energy / kJ/mol
methylthio,-14,-94
bromo,-14,-101
hydroxy,-11,-109
trifluoromethoxy,-8,-106
isopropenyl,-7,-80
dimethylamino,-6,-80
carboxymethyl,-6,-89
methyl,-5,-77
trifluoromethyl,-5,-96
silyl,-5,-82
propargyl,-4,-81
formyl,-3,-90
oxiranyl,-2,-81
cyclobutyl,-2,-74
2-hydroxyethyl,-1,-82
hydroxymethyl,-1,-90
H,0,-77
methylsulfonyl,0,-103
dihydroxyboryl,1,-77
(R = H: 221 kJ/mol)